Calculated start, saddle point and product (gas phase, no zero-point energy; machine-learned potential, ±0.6 kcal/mol)

CC(Br)N(C)C(=O)F → C/C=[N+](/C)C([O-])(F)Br ([1,3] shift of a group)

15
reactant, positions in Å
C -0.367 -1.888 -0.522
C -0.029 -0.428 -0.732
Br 1.731 -0.294 -1.654
N -0.078 0.438 0.405
C -0.370 1.841 0.120
C 0.597 0.217 1.569
O 0.786 0.996 2.448
F 1.033 -1.047 1.658
H -1.279 -1.959 0.071
H 0.428 -2.427 -0.022
H -0.540 -2.342 -1.495
H -0.702 0.004 -1.464
H 0.479 2.318 -0.371
H -1.241 1.892 -0.526
H -0.577 2.351 1.054

15
transition state, 36.6 kcal/mol above the reactant
C -0.516 -1.915 -0.506
C -0.688 -0.455 -0.425
Br 2.295 -0.106 -1.136
N -0.158 0.420 0.361
C -0.365 1.855 0.113
C 0.939 0.184 1.298
O 1.433 1.070 1.896
F 1.016 -1.084 1.644
H -1.499 -2.371 -0.362
H 0.213 -2.330 0.168
H -0.209 -2.115 -1.534
H -1.385 -0.023 -1.133
H 0.539 2.217 -0.370
H -1.226 1.968 -0.536
H -0.518 2.358 1.060

15
product, 31.8 kcal/mol relative to the reactant
C -0.516 -1.881 -0.611
C -0.789 -0.435 -0.456
Br 2.544 -0.360 -0.527
N -0.105 0.429 0.189
C -0.445 1.847 0.153
C 1.229 0.176 1.043
O 1.557 1.121 1.703
F 0.977 -1.035 1.653
H -1.441 -2.430 -0.435
H 0.275 -2.244 0.027
H -0.237 -2.039 -1.654
H -1.649 -0.041 -0.991
H 0.384 2.378 -0.306
H -1.357 1.984 -0.419
H -0.558 2.202 1.171

Bond lengths, start to saddle to product (Å; atoms in order): C2-Br3 1.99, 3.09, 3.33; Br3-C6 3.45, 2.80, 2.12